Calculated reactions, lowest barriers found (gas phase, no zero-point energy; relative to separate molecules; products apart, ions in contact; closed-shell steps only; from a machine-learned potential, ±0.6 kcal/mol)

Reactions of [NH2+]=C1COCO1
1. Nc1coc[o+]1.[H][H]; activation energy 68.8 kcal/mol; energy change 44.0 kcal/mol  (loss of hydrogen)
2. N=C1COC[OH+]1; activation energy 70.0 kcal/mol; energy change 45.2 kcal/mol  ([1,3] hydrogen shift)
3. [NH2+]=CCOC=O; activation energy 76.2 kcal/mol; energy change 2.2 kcal/mol
4. [CH]OCC(=[NH2+])O; activation energy 83.7 kcal/mol; energy change 70.5 kcal/mol
5. [NH3+][C-]1C[O+]=CO1; activation energy 102.3 kcal/mol; energy change 58.2 kcal/mol  ([1,4] hydrogen shift)
6. N=C1COC=[O+]1.[H][H]; activation energy 115.0 kcal/mol; energy change 48.9 kcal/mol  (loss of hydrogen)

---

Reactions of N=C=C(Cl)CC(N)F
1. F.N=C=C(Cl)CC=N; activation energy 44.6 kcal/mol; energy change 17.1 kcal/mol  (loss of hydrogen fluoride)
2. F.N=C=C(Cl)/C=C/N; activation energy 48.7 kcal/mol; energy change 14.7 kcal/mol  (loss of hydrogen fluoride)
3. N=C1N[C@@H](F)C[C@H]1Cl; activation energy 54.1 kcal/mol; energy change -33.4 kcal/mol
4. C=C(Cl)C=N.N=CF; activation energy 57.3 kcal/mol; energy change 8.5 kcal/mol
5. N[C@@H](F)C[C@@]1(Cl)C=N1; activation energy 64.1 kcal/mol; energy change 9.7 kcal/mol
6. N[C@@H](F)C[C@]1(Cl)C=N1; activation energy 65.9 kcal/mol; energy change 12.6 kcal/mol
7. CC(Cl)=C=N.N=CF; activation energy 105.4 kcal/mol; energy change 19.6 kcal/mol

---

Reactions of CC#CC1CO1.O=CC(=O)Cl
1. C=C=C([C@@H](O)C(=O)Cl)[C@@H]1CO1; activation energy 21.1 kcal/mol; energy change -20.9 kcal/mol  (addition)
2. CC(=C=C1CO1)C(O)C(=O)Cl; activation energy 26.0 kcal/mol; energy change -13.1 kcal/mol  (addition)
3. C=C=C([C@@H]1CO1)[C@@](O)(Cl)C=O; activation energy 28.2 kcal/mol; energy change -14.5 kcal/mol  (addition)
4. C/C(C(=O)C=O)=C(/Cl)C1CO1; activation energy 28.4 kcal/mol; energy change -31.6 kcal/mol
5. CC(=C=C1CO1)C(O)(Cl)C=O; activation energy 33.5 kcal/mol; energy change -6.0 kcal/mol  (addition)
6. CC1=C=CCOC(Cl)(C=O)O1; activation energy 39.2 kcal/mol; energy change -14.1 kcal/mol
7. CC(=C=C1CO1)OC(Cl)C=O; activation energy 45.1 kcal/mol; energy change 4.3 kcal/mol  (addition)

---

Reactions of CC1=C(N)C1.FC1=COCN1
1. C[C@@H]1C[C@@]1(N)[C@@H]1OCN=C1F; activation energy 16.0 kcal/mol; energy change -63.5 kcal/mol  (addition)
2. C[C@@]1([C@H]2OCN=C2F)C[C@H]1N; activation energy 21.6 kcal/mol; energy change -63.9 kcal/mol  (addition)
3. C[C@@]1([C@H]2OCN[C@@H]2F)C=C1N; activation energy 27.9 kcal/mol; energy change -36.2 kcal/mol  (addition)
4. C=C1C[C@@]1(N)[C@@H]1OCN[C@H]1F; activation energy 34.5 kcal/mol; energy change -44.9 kcal/mol  (addition)